Lowest calculated barriers found (gas phase, no zero-point energy; from a machine-learned potential, ±0.6 kcal/mol)

reaction, reaction energy, barrier (kcal/mol)
CC[C@@H]1[C@@H](N)[C@@]12NCO2 >> C=[NH+][C@]1([O-])[C@H](N)[C@H]1CC  6.3  35.7